Calculated relative energies of isomers, eV (electronic energies, gas phase; best shapes found; ±0.02 eV)

| isomer | energy |
|---|---|
| B/C=C(\CC)CS | 0.00 |
| BC/C(=C/S)CC | 0.11 |
| B[C@H]1C[C@]1(C)CS | 0.27 |
| BCC1(CS)CC1 | 0.52 |

---

| isomer | energy |
|---|---|
| C=C(CCC)C(=O)F | 0.00 |
| C=C1C[C@H](C)O[C@@H]1F | 0.54 |
| CC1CC(CF)=CO1 | 0.74 |
| C=C(/C=C/C)C(O)F | 0.85 |
| C=C(/C=C\C)C(O)F | 1.03 |
| C=CCC(=C)C(O)F | 1.03 |
| C[C@H]1C[C@]2(F)C[C@@H]2O1 | 1.38 |

---

| isomer | energy |
|---|---|
| C=C1CPCCC1C | 0.00 |
| C[C@]12CPCC[C@H]1C2 | 0.43 |
| C=C(C)C(C)CC=P | 1.04 |

---

| isomer | energy |
|---|---|
| NC(=S)N(N)CO | 0.00 |
| NNCOC(N)=S | 0.52 |
| N=C(S)N(N)CO | 0.79 |
| NN1COC1(N)S | 1.38 |